Lowest calculated barriers found (gas phase, no zero-point energy; relative to separate molecules; products apart, ions in contact; closed-shell steps only; machine-learned potential)

reactant: O=C(CBr)C(O)CO
product: C=O.O/C=C(/O)CBr
barrier: 44.3 ± 0.6 kcal/mol
reaction energy: 33.9 ± 0.6 kcal/mol

reactant: O=C(CBr)C(O)CO
product: O=CC(O)(CO)CBr
barrier: 45.2 ± 0.6 kcal/mol
reaction energy: 2.7 ± 0.6 kcal/mol

reactant: O=C(CBr)C(O)CO
product: O[C@@H]1CO[C@]1(O)CBr
barrier: 57.8 ± 0.6 kcal/mol
reaction energy: 16.1 ± 0.6 kcal/mol

reactant: O=C(CBr)C(O)CO
product: OC/C(O)=C(\O)CBr
barrier: 63.0 ± 0.6 kcal/mol
reaction energy: 9.4 ± 0.6 kcal/mol

reactant: O=C(CBr)C(O)CO
product: CBr.O=CCO.[C-]#[O+]
barrier: 74.0 ± 0.6 kcal/mol
reaction energy: 20.3 ± 0.6 kcal/mol

reactant: O=C(CBr)C(O)CO
product: OCC(O)/C(O)=C/Br
barrier: 78.6 ± 0.6 kcal/mol
reaction energy: 10.8 ± 0.6 kcal/mol

reactant: O=C(CBr)C(O)CO
product: O.O=C(/C=C\O)CBr
barrier: 84.8 ± 0.6 kcal/mol
reaction energy: 1.3 ± 0.6 kcal/mol

reactant: O=C(CBr)C(O)CO
product: O=CCBr.O=CCO
barrier: 106.8 ± 0.6 kcal/mol
reaction energy: 22.6 ± 0.6 kcal/mol

reactant: O=C(CBr)C(O)CO
product: CO.O=CC(=O)CBr
barrier: 107.2 ± 0.6 kcal/mol
reaction energy: 26.1 ± 0.6 kcal/mol

reactant: CC1=C(CBr)ON1.N=CCC(=N)F
product: CC1=C(CBr)ON1C(N)(F)CC=N
barrier: 40.4 ± 0.9 kcal/mol
reaction energy: -22.5 ± 0.9 kcal/mol

reactant: C=C(F)/C(=N\O)C(=S)S
product: C/C(F)=C(\N=O)C(=S)S
barrier: 28.8 ± 0.6 kcal/mol
reaction energy: 9.7 ± 0.7 kcal/mol

reactant: C=C(F)/C(=N\O)C(=S)S
product: O=NC1=C(S)SCC1F
barrier: 45.5 ± 0.7 kcal/mol
reaction energy: -6.2 ± 0.6 kcal/mol

reactant: C=C(F)/C(=N\O)C(=S)S
product: C=C=C(N=O)C(=S)S.F
barrier: 50.4 ± 0.6 kcal/mol
reaction energy: 39.3 ± 0.6 kcal/mol

reactant: C=C(F)/C(=N\O)C(=S)S
product: C=C(F)C(N=O)=C(S)S
barrier: 69.9 ± 0.7 kcal/mol
reaction energy: 16.0 ± 0.6 kcal/mol

reactant: CO/C([O-])=C(/C)c1cccs1
product: C=C=C([O-])OC.c1ccsc1
barrier: 115.0 ± 2.1 kcal/mol
reaction energy: 48.4 ± 0.8 kcal/mol